NC/C=C/CCl with 9 partners: lowest calculated barriers found (gas phase, electronic energies; relative to separate molecules; closed-shell steps only; from a machine-learned potential, ±0.7 kcal/mol)

- nitrone → CN1C[C@@H](CCl)[C@H](CN)O1 (barrier 12.8 kcal/mol, reaction energy -34.2 kcal/mol)
- diazomethane → NC[C@@H]1N=NC[C@H]1CCl (barrier 15.0 kcal/mol, reaction energy -40.3 kcal/mol)
- phosphaethene → CPC(/C=C\Cl)CN (barrier 16.0 kcal/mol, reaction energy -30.2 kcal/mol)
- cyclopentadiene → NC[C@@H]1[C@@H](CCl)[C@@H]2C=C[C@H]1C2 (barrier 19.7 kcal/mol, reaction energy -28.8 kcal/mol)
- isoprene → CC1=CC[C@@H](CN)[C@H](CCl)C1 (barrier 23.5 kcal/mol, reaction energy -44.0 kcal/mol)
- 1-methoxybutadiene → CO[C@@H]1C=CC[C@H](CN)[C@H]1CCl (barrier 27.9 kcal/mol, reaction energy -41.1 kcal/mol)
- formic acid → NCC(CCCl)OC=O (barrier 32.6 kcal/mol, reaction energy -17.6 kcal/mol)
- N,N-dimethylvinylamine → CN(C)CCC(/C=C/N)CCl (barrier 39.2 kcal/mol, reaction energy -23.0 kcal/mol)
- ethanol → CCOC(CCl)CCN (barrier 55.1 kcal/mol, reaction energy -17.3 kcal/mol)